Loss of isocyanic acid: 5 computed examples (electronic energies, gas phase; products apart; closed-shell steps only; ±0.6 kcal/mol)

barrier, reaction energy in kcal/mol
- O=C=NC=C=CO → C#CC=O.N=C=O: 46.9, 11.3
- N#CC(=O)C(N)=O → N=C=C=O.N=C=O: 64.3, 53.5
- N#CC(C(N)=O)=C1OCCO1 → N#CC=C1OCCO1.N=C=O: 69.0, 17.8
- C[C@H]1CCC[C@@H](C(N)=O)C1 → CC1CCCCC1.N=C=O: 85.9, 17.3
- CCC(C)(Br)C(=N)O → CCC(C)Br.N=C=O: 90.5, 3.8